Easiest reactions found, calculated (gas phase, no zero-point energy; products apart; from a machine-learned potential, ±0.5 kcal/mol)

product, barrier, reaction energy (kcal/mol)

C=NC(=C)ONC
C=N.C=NC(C)=O	25.0	-34.0
CNOC1=NCC1	35.2	-3.9